Calculated barriers for different R in [R]C(Cl)CO (loss of hydrogen chloride) (electronic energies, gas phase; products apart; closed-shell steps only; lowest routes found; ±0.02 eV)

R = trifluoromethoxy: OCC(Cl)OC(F)(F)F → Cl.O=CCOC(F)(F)F

barrier relative to R = H, reaction energy (eV)
trimethylsilyl: -0.36, 0.20
methoxy: -0.33, 0.66
vinyl: -0.22, 0.38
mercapto: -0.21, 0.33
methyl: -0.19, 0.40
aminomethyl: -0.19, 0.40
cyclobutyl: -0.19, 0.44
isopropenyl: -0.18, 0.35
dimethylphosphino: -0.14, 0.31
carbamoyl: -0.14, 0.37
tert-butyl: -0.01, 0.38
H: 0.00, 0.27
oxiranyl: 0.05, 0.35
trifluoromethoxy: 0.05, 0.46
bromo: 0.12, 0.32
fluoro: 0.21, 0.53
(R = H: 2.60 eV)